Calculated reactions (electronic energies, gas phase; relative to the pair in contact; products in contact; ±0.8 kcal/mol)

C[C:1](=O)[O:2]P(=O)(O)[O-:3].O=N[OH:4] → C[C:1](=O)[O:4]N=O.[O-]P(O)(=[O:2])[OH:3] (exchange): broken C1-O2, H5-O4; formed C1-O4, O3-H5; ΔE = 11.2 kcal/mol, activation energy 23.2 kcal/mol